Isomers, calculated energies in kcal/mol (electronic energies, gas phase; best shapes found; from a machine-learned potential)

| isomer | energy |
|---|---|
| CC(=S)OC=C=C/C=C/N | 0 |
| CC(=S)OC#C/C=C\CN | 14 ± 1 |
| CC(=S)OC#CCC1CN1 | 28 ± 1 |

| isomer | energy |
|---|---|
| CC(C)OS(=O)(=O)O | 0 |
| CC(C)[OH+]S(=O)(=O)[O-] | 14 ± 1 |
| CC1(C)OS1(=O)(O)O | 55 ± 1 |

| isomer | energy |
|---|---|
| C=C1C(C)=C=C(C)N=C1O | 0 |
| C=C=C(O)/N=C(/C)C#CC | 19 ± 2 |
| C=C=C=NC(C)=C=C(C)O | 30 ± 2 |

| isomer | energy |
|---|---|
| CC[C@@H](P)[C@@H](C)[C@H](F)C(N)=O | 0 |
| CC[C@@H](P)[C@@H](C)/C(F)=C(/N)O | 27 ± 1 |
| CC[C@@H](P)[C@@H](C)/C(F)=C(/[NH3+])[O-] | 49 ± 1 |